Easiest reactions found, calculated (gas phase, electronic energies; reactants and products apart; closed-shell steps only; machine-learned potential)

reactant: CCSC/C=C/N
product: C=CCN.CC=S
barrier: 46.2 ± 0.5 kcal/mol
reaction energy: 27.8 ± 0.5 kcal/mol

reactant: N/C(=N\OC=O)[C@@H]1NC[C@H]1S
product: N=C([C@@H]1NC[C@H]1S)N1O[C@H]1O
barrier: 49.8 ± 0.8 kcal/mol
reaction energy: 33.3 ± 0.8 kcal/mol

reactant: N/C(=N\OC=O)[C@@H]1NC[C@H]1S
product: N/C(CNCC=S)=N\OC=O
barrier: 68.0 ± 0.8 kcal/mol
reaction energy: 0.4 ± 0.8 kcal/mol

reactant: N/C(=N\OC=O)[C@@H]1NC[C@H]1S
product: CNC(C=S)/C(N)=N/OC=O
barrier: 72.9 ± 0.8 kcal/mol
reaction energy: 0.5 ± 0.8 kcal/mol

reactant: C/C(N=O)=C(/O)C(C)C
product: CC(C)=C(O)/C(C)=[NH+]/[O-]
barrier: 80.6 ± 0.7 kcal/mol
reaction energy: 2.4 ± 0.6 kcal/mol

reactant: C/C(N=O)=C(/O)C(C)C
product: CC(C)=C(O)/C(C)=N/O
barrier: 88.6 ± 0.8 kcal/mol
reaction energy: -7.7 ± 0.7 kcal/mol

reactant: C/C(N=O)=C(/O)C(C)C
product: CC(=C=O)N=O.CCC
barrier: 99.0 ± 0.6 kcal/mol
reaction energy: 24.8 ± 0.6 kcal/mol

reactant: CC1OCCN=C1CO
product: C=C/C(CO)=N\CCO
barrier: 71.5 ± 0.6 kcal/mol
reaction energy: 15.7 ± 0.6 kcal/mol

reactant: CC1OCCN=C1CO
product: CC1OCC=[NH+][C-]1CO
barrier: 77.0 ± 0.6 kcal/mol
reaction energy: 38.0 ± 0.6 kcal/mol

reactant: CC1OCCN=C1CO
product: C=C/N=C(/CO)C(C)O
barrier: 78.7 ± 0.6 kcal/mol
reaction energy: 12.3 ± 0.6 kcal/mol

reactant: CC1OCCN=C1CO
product: C.OCC1=COCC=N1
barrier: 82.5 ± 0.6 kcal/mol
reaction energy: 21.7 ± 0.6 kcal/mol

reactant: CC1OCCN=C1CO
product: CC/N=C(/CO)C(C)=O
barrier: 94.7 ± 2.1 kcal/mol
reaction energy: 1.6 ± 0.6 kcal/mol

reactant: CC1OCCN=C1CO
product: C=C1N=CCOC1C.O
barrier: 98.0 ± 0.6 kcal/mol
reaction energy: 13.4 ± 0.6 kcal/mol

reactant: CC1OCCN=C1CO
product: C=O.CC1C=NCCO1
barrier: 101.9 ± 0.6 kcal/mol
reaction energy: 25.5 ± 0.6 kcal/mol

reactant: BOC[C@@H](O)[C@H](C)CC
product: BOC/C=C(/C)CC.O
barrier: 73.7 ± 0.6 kcal/mol
reaction energy: 13.4 ± 0.6 kcal/mol

reactant: BOC[C@@H](O)[C@H](C)CC
product: BO/C=C/C(C)CC.O
barrier: 75.8 ± 0.6 kcal/mol
reaction energy: 12.9 ± 0.6 kcal/mol

reactant: BOC[C@@H](O)[C@H](C)CC
product: BOCC=O.CCCC
barrier: 92.5 ± 0.6 kcal/mol
reaction energy: 17.9 ± 0.6 kcal/mol

reactant: BOC[C@@H](O)[C@H](C)CC
product: BOC.CCC(C)C=O
barrier: 93.5 ± 0.6 kcal/mol
reaction energy: 16.3 ± 0.6 kcal/mol

reactant: COC(N=O)NCC1CC1
product: CO/C=N\CC1CC1.N=O
barrier: 37.2 ± 0.7 kcal/mol
reaction energy: 18.3 ± 0.7 kcal/mol

reactant: COC(N=O)NCC1CC1
product: CO/C(=N/O)NCC1CC1
barrier: 66.9 ± 0.7 kcal/mol
reaction energy: -25.1 ± 0.7 kcal/mol

reactant: COC(N=O)NCC1CC1
product: CC/C=C/NC(N=O)OC
barrier: 79.0 ± 2.1 kcal/mol
reaction energy: -10.8 ± 0.7 kcal/mol

reactant: C=N[C@@H](N)CS[C@H](C)O
product: C=NC(N)CS.CC=O
barrier: 51.5 ± 0.6 kcal/mol
reaction energy: 14.1 ± 0.6 kcal/mol

reactant: C=C=C=C(C)S.CC1OC(=O)S1
product: C=C=C=C(C)S[C@@]1(O)O[C@H](C)S1
barrier: 36.5 ± 0.9 kcal/mol
reaction energy: 8.2 ± 0.9 kcal/mol

reactant: C=C=C=C(C)S.CC1OC(=O)S1
product: C[C@@H]1O[C@]2(OCC#C[C@@]2(C)S)S1
barrier: 52.7 ± 0.8 kcal/mol
reaction energy: 29.9 ± 0.8 kcal/mol

reactant: C=C=C=C(C)S.CC1OC(=O)S1
product: C[C@@H]1OCC#C[C@@](C)(S)C(=O)S1
barrier: 63.6 ± 0.8 kcal/mol
reaction energy: -6.6 ± 0.8 kcal/mol